Computed reactions, easiest found (gas phase, electronic energies; products apart, ions in contact; machine-learned potential, ±0.6 kcal/mol)

CC(C)(C)C#[N+]CO
1. C=O.CC(C)(C)C#[NH+]; reaction energy +3 kcal/mol, barrier 22 kcal/mol  (loss of formaldehyde)
2. CC(C)(C)/C=N\C=[OH+]; reaction energy -1 kcal/mol, barrier 58 kcal/mol  ([1,3] hydrogen shift)
3. C[C+](C)C/C=N/CO; reaction energy +27 kcal/mol, barrier 67 kcal/mol
4. CC(C)(C)C#[N+][C]O.[H][H]; reaction energy +73 kcal/mol, barrier 93 kcal/mol  (loss of hydrogen)
5. CC(C)(C)C#[N+]C=O.[H][H]; reaction energy +35 kcal/mol, barrier 104 kcal/mol  (loss of hydrogen)

---

CC(N=O)B(O)O
1. C/C=[N+](/[O-])B(O)O; reaction energy -17 kcal/mol, barrier 28 kcal/mol  ([1,2] shift of a group)
2. C/C(=N/O)B(O)O; reaction energy -19 kcal/mol, barrier 50 kcal/mol  ([1,3] hydrogen shift)
3. C=CB(O)O.N=O; reaction energy +30 kcal/mol, barrier 52 kcal/mol
4. C=CN=O.OBO; reaction energy +34 kcal/mol, barrier 73 kcal/mol